Addition, calculated barrier and reaction energy (gas phase, electronic energies; relative to separate molecules; closed-shell steps only; from a machine-learned potential)

barrier, reaction energy in kJ/mol
CC#CP(C)C.CC(=N)CC#N>>C=C=C(C(=N)CC(C)=N)P(C)C  183 ± 4  -27 ± 4
C=CCNC.O=C=CC(=O)S>>CNCCCSC(=O)C=C=O  197 ± 3  -109 ± 3
C=NC1CC1=C.CC(Br)C#N>>C=N[C@H]1C=C1CC(=N)[C@H](C)Br  175 ± 3  -13 ± 3
C/C=C/CF.N=CSC1CC1>>C[C@H](/C=C\F)[C@H](N)SC1CC1  152 ± 3  -69 ± 3
C=NCC(=S)Cl.CC#COCl>>C=C=C(OCl)C(S)(Cl)CN=C  98 ± 3  -111 ± 3
ClC1C=NO1.N/C=C(/O)P>>N[C@H](C(O)=P)N1C[C@@H](Cl)O1  96 ± 3  -98 ± 3
C1=CCSC=C1.O/C(F)=C(/O)S>>OC(=S)[C@](O)(F)[C@H]1C=CCSC1  60 ± 4  -172 ± 4
CC#CC(O)=S.O=C=C(F)CN1OS1>>CC(=C=C(O)S)C(C(F)=C=O)N1OS1  248 ± 4  -27 ± 4
CCC1=C(C)NO1.CP1=[O+]OC=1[S-]>>CC[C@]1([C@]2(S)OOP2C)ON=C1C  45 ± 4  -105 ± 4
C=C(N)/C=N/N.N=C=C=CO>>CC(N)(/C=N/N)/C(C#N)=C\O  63 ± 3  -255 ± 3
C=C(Cl)OC.CC1=C([SiH3])P1>>CO[C@H](Cl)C[C@@]1(C)P=C1[SiH3]  99 ± 3  -128 ± 3
C=C1PC(=C)S1.SC1CC=CO1>>C=C1P=C(C[C@H]2CO[C@@H](S)C2)S1  124 ± 4  -107 ± 4
CC/N=N\O.N=C(CO)N=O>>CCN(N=O)C(N)(CO)N=O  131 ± 9  -75 ± 9